Isomers by computed energy, eV (electronic energies, gas phase; best shapes found; ±0.03 eV)

C[C@H]1CP(S)CS[C@H]1S < CCCP(S)CSC=S < CC(C)C(S)SCP=S < CS[C@@H](S)[C@@H](C)CP=S < CC(C=S)CP(S)CS < CC1[CH-][SH+]SCP(S)C1
0.00, 0.60, 0.70, 0.71, 0.88, 1.95

CC/C(=C\C=O)CF < FCC1=CCOCC1 < C=CC(CF)CC=O < C=C/C(=C\CO)CF
0.00, 0.04, 0.15, 0.58

CCC/C(C)=C/C(=O)SC < CCCC1(C)C=C(SC)O1 < CCCC(C)=C=C(O)SC
0.00, 1.39, 1.53

C=C([S-])C(=[NH2+])CCF ≈ N/C(CCF)=C1/CS1 < NC(=C=CS)CCF
0.00, 0.00, 0.43